Calculated reaction energies (gas phase, no zero-point energy; closed-shell steps only; from a machine-learned potential, ±3 kJ/mol)

reactant: C[C:3]#[C:2]C/C(=N\[OH:1])C(=O)O
product: C/[CH:3]=[C:2]1\CC(C(=O)O)=N[O:1]1
bonds: broken O1-H4; formed O1-C2, C3-H4
reaction energy: -106 kJ/mol

reactant: O=C(O)/[C:1](C[C:3]#C[CH3:4])=[N:2]/O
product: O=C(O)[C:1]1([NH:2]O)C[C:3]1=C=[CH2:4]
bonds: broken C4-H5; formed C1-C3, N2-H5
reaction energy: 124 kJ/mol

reactant: C[C:3]#[C:2]C/C(=N\O)C(=O)[OH:1]
product: C/[CH:3]=[C:2]1\C/C(=N\O)C(=O)[O:1]1
bonds: broken O1-H4; formed O1-C2, C3-H4
reaction energy: -85 kJ/mol

reactant: O/N=C(\C[C:3]#C[CH3:4])C(=[O:1])[OH:2]
product: O/N=C(\C[CH:3]=C=[CH2:4])C([OH:1])=[O:2]
bonds: broken O2-H5, C4-H6; formed O1-H6, C3-H5
reaction energy: 8 kJ/mol

reactant: C[C:4]#C[CH2:2]/[C:1](=N\O)C(O)=[O:3]
product: C[C:4](=C=[CH2:2])[O:3]C(O)=[C:1]=NO
bonds: broken C1-C2; formed O3-C4
reaction energy: 259 kJ/mol